Computed barriers and reaction energies (gas phase, electronic energies; products apart; from a machine-learned potential)

CCCC1(O)CC[NH:1]C1=[O:2]>>CCCC1(O)CC[N:1]=C1[OH:2]
broken N1–H3; formed O2–H3
ΔE +13.7 ± 0.7 kcal/mol   barrier 53.9 ± 0.7 kcal/mol

CCC[C:1]1([OH:2])C(=O)NC[CH2:3]1>>CCC[C:1]1=[CH:3]CNC1=O.[OH2:2]
broken C1–O2, C3–H4; formed O2–H4
ΔE +9.8 ± 0.7 kcal/mol   barrier 72.6 ± 0.7 kcal/mol

CCC[C:1]1([OH:2])C(=O)NC[CH2:3]1>>CCC[C:1](C(=O)NC[CH3:3])=[O:2]
broken C1–C3, O2–H4; formed C3–H4
ΔE +4.2 ± 0.7 kcal/mol   barrier 90.6 ± 0.7 kcal/mol

CCCC1(O)C[CH2:1][NH:2][C:3]1=O>>CCCC(O)(C[CH:1]=[NH:2])[CH:3]=O
broken C1–H4, N2–C3; formed C3–H4
ΔE +30.5 ± 0.7 kcal/mol   barrier 93.2 ± 0.7 kcal/mol

CCCC1(O)C(=[O:4])[NH:3][CH2:2][CH2:1]1>>CCCC(O)(C(=[NH:3])[OH:4])[CH:1]=[CH2:2]
broken C1–H5, C2–N3; formed O4–H5
ΔE +26.7 ± 0.7 kcal/mol   barrier 98.5 ± 0.8 kcal/mol

---

CC[SiH](C)N(C)[C:1]#CS[SH:2]>>CC[SiH](C)N(C)[CH:1]=C=S=[S:2]
broken S2–H3; formed C1–H3
ΔE +2.2 ± 0.7 kcal/mol   barrier 36.2 ± 0.7 kcal/mol

CC[SiH](C)N(C)C#[C:1]S[SH:2]>>CC[SiH](C)[N+](C)=C=[CH:1]S[S-:2]
broken S2–H3; formed C1–H3
ΔE +10.1 ± 2.1 kcal/mol   barrier 39.5 ± 0.8 kcal/mol

CC[SiH](C)N(C)[C:1]#C[S:2][SH:3]>>CC[SiH](C)N(C)[C:1](=C=[S:2])[SH:3]
broken S2–S3; formed C1–S3
ΔE -5.2 ± 0.7 kcal/mol   barrier 44.2 ± 2.1 kcal/mol

CN(C#[C:2]SS)[SiH](C)[CH2:1]C>>CN1[C][C@H:2](SS)[C@@H:1](C)[Si@@H]1C
broken C1–H3; formed C1–C2, C2–H3
ΔE +1.9 ± 0.7 kcal/mol   barrier 53.6 ± 0.7 kcal/mol

CN(C#[C:2]SS)[SiH](C)[CH2:1]C>>CN1[C][C@@H:2](SS)[C@@H:1](C)[Si@@H]1C
broken C1–H3; formed C1–C2, C2–H3
ΔE +2.4 ± 0.7 kcal/mol   barrier 54.0 ± 0.7 kcal/mol

---

O=C(Cl)C([O:3][CH2:2][CH3:1])=[S:4]>>O=C(Cl)C(=[O:3])[SH:4].[CH2:1]=[CH2:2]
broken C1–H5, C2–O3; formed S4–H5
ΔE +16.2 ± 0.6 kcal/mol   barrier 46.3 ± 0.6 kcal/mol

C[CH2:1][O:2]C(C(=O)Cl)=[S:3]>>C[CH2:1][S:3]C(C(=O)Cl)=[O:2]
broken C1–O2; formed C1–S3
ΔE -12.7 ± 0.6 kcal/mol   barrier 46.6 ± 0.6 kcal/mol

O=C(Cl)C(=S)[O:3][CH2:2][CH3:1]>>O=C(Cl)C(=S)[OH:3].[CH2:1]=[CH2:2]
broken C1–H4, C2–O3; formed O3–H4
ΔE +19.4 ± 0.6 kcal/mol   barrier 62.9 ± 0.6 kcal/mol

C[CH2:1]OC(=S)[C:2](=O)[Cl:3]>>C[CH:1]1OC(=S)[C:2]1=O.[ClH:3]
broken C1–H4, C2–Cl3; formed C1–C2, Cl3–H4
ΔE +19.2 ± 0.6 kcal/mol   barrier 66.7 ± 0.6 kcal/mol